Calculated relative energies of isomers, kcal/mol (gas phase, no zero-point energy; best shapes found; ±0.4 kcal/mol)

isomer,energy
O=C1COPO1,0.0
O=CCOP=O,0.2
OC1=COPO1,24.8
O=C=COPO,34.3